Isomers by computed energy, kcal/mol (gas phase, no zero-point energy; best shapes found; ±0.6 kcal/mol)

CC1(C)CC(=N)CC(CF)C1 < CC1(C)CC(=N)CC1(C)CF < CC(C)(C)C(C)(CF)CC#N < CC(C)(CF)C(C)(C)CC#N < C=C(C)C(C)(CF)CC(C)=N
0.0, 5.5, 6.9, 7.0, 24.4

C=C/C(=C\C(Cl)=C(C)C)CC < C=CC(=C=C(Cl)C(C)C)CC < C/C=C1/C(=C(/Cl)C(C)C)C1C
0.0, 13.5, 25.1

O=C/C(O)=C(\S)Cl < O/C=C(/O)C(=S)Cl < O=C(CO)C(=S)Cl < O=C1COC1(S)Cl < OC1(C(=S)Cl)CO1
0.0, 0.3, 3.0, 14.9, 21.6

C[Si](O)(O)BCC=O < C[Si](O)(O)B/C=C\O < C[Si@@]1(O)BC[C@H](O)O1
0.0, 2.0, 2.2

C/N=C(\N)N(C)C(C)C < CCCN(C)/C(N)=N/C < CCC[NH+](C)C(=N)[N-]C
0.0, 1.3, 24.6

C=C/C(C)=C(\S)CN[SiH](C)O < C/C=C(\C)C(=S)CNO[SiH2]C < C/C=C(/C)C(=S)CNO[SiH2]C < C=C/C(C)=C(\S)CNO[SiH2]C < C=CC(C)C(=S)CNO[SiH2]C < C/C=C(/C)C1(S)CN1O[SiH2]C
0.0, 65.6, 68.0, 68.7, 70.7, 80.9

C=CC(=C)O[SiH2]Br < Br[SiH2]OC1=CCC1 < Br[SiH2]O[C@H]1[C@@H]2C[C@@H]21
0.0, 8.4, 29.7

NO[C@@H]1OC[C@]1(Cl)Br < NO[C@@H](Cl)[C@]1(Br)CO1 < [O-][NH2+][C@@H]1OC[C@]1(Cl)Br
0.0, 3.3, 21.5

C=C(CO)/C(C)=C(\C)F < CC1=C(CO)CC1(C)F < C/C(F)=C(/C)C1(C)CO1 < C=C1CO[C@@]1(C)[C@@H](C)F < C=C1[C@@H](O)[C@]1(C)[C@H](C)F
0.0, 2.8, 8.0, 8.9, 19.5

CC1(N)CSCO1 < CC(=N)CSCO < CC1([NH3+])[CH-]SCO1 < [CH2-][SH+]COC(C)=N
0.0, 8.1, 56.7, 65.6